Substituent effects on [R]CS(=O)(=O)Cl with chloride (substitution at sulfur), computed (gas phase, electronic energies; relative to the pair in contact; products in contact; closed-shell steps only; lowest routes found; ±2 kcal/mol)

R = oxiranyl: O=S(=O)(Cl)CC1CO1.[Cl-] → O=S(=O)(Cl)Cl.[CH2-]C1CO1

barrier, reaction energy (kcal/mol)
- ethynyl  45.0  37.8
- benzyl  63.9  56.0
- methoxymethyl  62.7  54.3
- phenyl  53.3  43.6
- propargyl  61.2  53.0
- vinyl  52.3  40.8
- 4-(trifluoromethyl)phenyl  46.1  42.7
- methoxycarbonyl  49.5  43.4
- oxiranyl  58.4  50.7